Easiest reactions found, calculated (electronic energies, gas phase; products apart; from a machine-learned potential, ±2 kJ/mol)

From CN(C)CC(F)C=O

| product | reaction energy (kJ/mol) | barrier (kJ/mol) |
|---|---|---|
| CN(C)C/C(F)=C\O | 15 | 209 |
| C=O.CN(C)/C=C\F | 121 | 280 |
| CN(C)CC1(F)CO1 | 62 | 318 |
| CN(C)CC=C=O.F | 40 | 331 |
| CN1C[C@@H](O)[C@H](F)C1 | -52 | 374 |